Hydrogen transfer between molecules: 11 computed examples (electronic energies, gas phase; relative to separate molecules; products in contact; closed-shell steps only; machine-learned potential)

(reaction energy, barrier; kcal/mol)
Br.C=C/C=C/S(C)=O | C=C/C=C/[S+](C)O.[Br-] | -4.9 ± 0.6 | -4.1 ± 0.6
C#[N+][O-].C/C=C/N | C/C=C/[NH-].C=[N+]=O | 27.4 ± 2.1 | 37.6 ± 2.1
C=C(C)c1cccs1.NO | CC(C)=C1C=CC=[S+]1.N[O-] | 27.3 ± 2.1 | 43.9 ± 0.7
C=C/C=C/N(C)C.F | C/C=C/C=[N+](C)C.[F-] | 20.8 ± 0.6 | 32.8 ± 0.6
Br.C=C(C)NC(C)=O | CC(=O)[NH+]=C(C)C.[Br-] | -7.6 ± 0.6 | 7.7 ± 0.6
C/C=C\[N+](=O)[O-].CS | C/C=C\N([O-])O.C=[SH+] | 47.1 ± 2.1 | 47.6 ± 2.1
C/C=C/[N+](=O)[O-].CO | C/C=C/[N+](=O)O.C[O-] | 55.0 ± 2.1 | 58.4 ± 2.1
C=C/C=C/c1ccc(N)cc1.Cl | C/C=C/C=C1C=CC(=[NH2+])C=C1.[Cl-] | 18.0 ± 0.9 | 24.9 ± 0.9
C/C=C/[N+](=O)[O-].CN(C)C | C/C=C/N([O-])O.C=[N+](C)C | 42.1 ± 2.1 | 43.5 ± 2.1
C=C(C)c1ccncc1.CS | C=[SH+].CC(C)=C1C=C[N-]C=C1 | 50.5 ± 2.1 | 52.6 ± 2.1
C=C/C=C/c1cccs1.Cl | C/C=C/C=C1\C=CC=[S+]1.[Cl-] | 24.5 ± 0.7 | 28.9 ± 0.7